[R]CC=C=O with hydrogen fluoride (addition): calculated barriers for 5 substituents R (gas phase, no zero-point energy; relative to separate molecules; closed-shell steps only; lowest routes found; from a machine-learned potential, ±2 kJ/mol)

R = phenoxy: F.O=C=CCOc1ccccc1 → O=CC(F)COc1ccccc1

barrier, reaction energy (kJ/mol)
aminomethyl: 280, -55
ethyl: 285, -49
dihydroxyboryl: 290, -48
phenoxy: 306, -40
trifluoromethyl: 307, -39